Calculated reactions and barriers (gas phase, electronic energies; products apart; closed-shell steps only)

N[C:2]1([O:3][NH2:4])COCC1=[CH2:1]>>N[C:2]1=C([CH3:1])COC1.[O:3]=[NH:4]
broken C2–O3, N4–H5; formed C1–H5
barrier 40.6 ± 0.6 kcal/mol, reaction energy 23.6 ± 0.6 kcal/mol

C=C1COC[C:1]1([NH2:2])[O:3]N>>C=C1COC[C:1]1=[NH:2].N[OH:3]
broken C1–O3, N2–H4; formed O3–H4
barrier 54.2 ± 0.7 kcal/mol, reaction energy 15.2 ± 0.6 kcal/mol

NOC1(N)C(=[CH2:1])[CH2:2][O:3][CH2:4]1>>NOC(N)(C([CH3:1])=[CH2:2])[CH:4]=[O:3]
broken C2–O3, C4–H5; formed C1–H5
barrier 73.1 ± 2.1 kcal/mol, reaction energy -4.9 ± 0.7 kcal/mol


C=C[NH:1][C:2](C)(NC)[S:3]C>>C=C/[N:1]=[C:2](/C)NC.C[SH:3]
broken N1–H4, C2–S3; formed S3–H4
barrier 30.2 ± 0.7 kcal/mol, reaction energy 10.8 ± 0.7 kcal/mol

CN[C:3](SC)([NH:2]C=[CH2:1])[CH3:4]>>C([CH3:1])=[NH:2].CN[C:3](SC)=[CH2:4]
broken N2–C3, C4–H5; formed C1–H5
barrier 55.9 ± 0.7 kcal/mol, reaction energy 15.2 ± 0.7 kcal/mol


C[N:1]1CCCO[CH2:2][O:3]1>>C[NH:1]CCCO[CH:2]=[O:3]
broken N1–O3, C2–H4; formed N1–H4
barrier 59.8 ± 2.1 kcal/mol, reaction energy -42.5 ± 0.6 kcal/mol

C[N:1]1[CH2:2]CCOC[O:3]1>>C/[N:1]=[CH:2]/CCOC[OH:3]
broken N1–O3, C2–H4; formed O3–H4
barrier 60.2 ± 0.6 kcal/mol, reaction energy -25.3 ± 0.6 kcal/mol

C1COC[O:3][N:2]([CH3:1])C1>>C(COC[OH:3])C[N:2]=[CH2:1]
broken C1–H4, N2–O3; formed O3–H4
barrier 61.0 ± 0.6 kcal/mol, reaction energy -22.4 ± 0.6 kcal/mol

CN1C[CH2:1][CH2:2][O:3]CO1>>CN(C[CH:1]=[CH2:2])OC[OH:3]
broken C1–H4, C2–O3; formed O3–H4
barrier 71.3 ± 0.6 kcal/mol, reaction energy 9.9 ± 0.6 kcal/mol

CN1CC[CH2:1][O:2][CH2:3][O:4]1>>CN1CC[CH2:1][O:4]1.[O:2]=[CH2:3]
broken C1–O2, C3–O4; formed C1–O4
barrier 74.8 ± 0.6 kcal/mol, reaction energy 18.9 ± 0.6 kcal/mol

C[N:1]1[CH2:2]CCOC[O:3]1>>C[NH:1][CH:2]1CCOC[O:3]1
broken N1–O3, C2–H4; formed N1–H4, C2–O3
barrier 77.8 ± 0.6 kcal/mol, reaction energy -32.5 ± 0.6 kcal/mol


CS[C@H:1]1C(=[O:2])C[C@:3]1(F)[NH2:4]>>CS/[CH:1]=C(\C[C:3](F)=[NH:4])[OH:2]
broken C1–C3, N4–H5; formed O2–H5
barrier 36.3 ± 0.6 kcal/mol, reaction energy -2.6 ± 0.6 kcal/mol

CS[C@H]1C(=[O:1])[CH2:2][C@:3]1(F)[NH2:4]>>CSC(C([OH:1])=[CH2:2])[C:3](F)=[NH:4]
broken C2–C3, N4–H5; formed O1–H5
barrier 40.0 ± 0.6 kcal/mol, reaction energy 3.4 ± 0.6 kcal/mol

CS[C@H]1C(=O)[CH2:1][C@@:2]1(N)[F:3]>>CSC1C(=O)[CH:1]=[C:2]1N.[FH:3]
broken C1–H4, C2–F3; formed F3–H4
barrier 45.0 ± 0.6 kcal/mol, reaction energy 7.7 ± 0.6 kcal/mol

CS[C@H:1]1[C:2](=O)[CH2:3][C@@:4]1(N)F>>CS/[CH:1]=[C:4](/N)F.O=[C:2]=[CH2:3]
broken C1–C2, C3–C4
barrier 46.6 ± 0.6 kcal/mol, reaction energy 26.6 ± 0.6 kcal/mol

CS[C@H]1C(=O)C[C@@:1]1([NH2:2])[F:3]>>CSC1C(=O)C[C:1]1=[NH:2].[FH:3]
broken C1–F3, N2–H4; formed F3–H4
barrier 49.5 ± 0.6 kcal/mol, reaction energy 15.7 ± 0.6 kcal/mol

CS[C@H]1C(=[O:1])[CH2:2][C@@]1(N)F>>CS[C@H]1C([OH:1])=[CH:2][C@@]1(N)F
broken C2–H3; formed O1–H3
barrier 80.7 ± 0.6 kcal/mol, reaction energy 13.1 ± 0.6 kcal/mol


C[NH:4]C(CC(=[CH2:1])[NH2:2])=[CH2:3]>>C/[N:4]=C(/CC([CH3:1])=[NH:2])[CH3:3]
broken N2–H5, N4–H6; formed C1–H6, C3–H5
barrier 46.1 ± 0.6 kcal/mol, reaction energy -4.2 ± 0.6 kcal/mol

C=C(C[C:2](N)=[CH2:1])[NH:3]C>>C=C1C[C:2](N)([CH3:1])[N:3]1C
broken N3–H4; formed C1–H4, C2–N3
barrier 46.5 ± 0.6 kcal/mol, reaction energy 5.9 ± 0.6 kcal/mol

C=[C:1]([NH2:2])[CH2:3]C(NC)=[CH2:4]>>C=[C:1]=[NH:2].CNC(=[CH2:3])[CH3:4]
broken C1–C3, N2–H5; formed C4–H5
barrier 57.0 ± 0.6 kcal/mol, reaction energy 31.6 ± 0.6 kcal/mol

C=C(N)CC(=[CH2:1])[NH:2]C>>C=C(N)C/C([CH3:1])=[N:2]\C
broken N2–H3; formed C1–H3
barrier 65.5 ± 0.6 kcal/mol, reaction energy 0.4 ± 0.6 kcal/mol

C=C(NC)[CH2:2]C(N)=[CH2:1]>>C=C(NC)/[CH:2]=C(/N)[CH3:1]
broken C2–H3; formed C1–H3
barrier 71.3 ± 0.6 kcal/mol, reaction energy 1.4 ± 0.6 kcal/mol

C[NH:4]C(C[C:2](N)=[CH2:1])=[CH2:3]>>C/[N:4]=C1\C[CH:2](N)[CH2:1][CH2:3]1
broken N4–H5; formed C1–C3, C2–H5
barrier 82.5 ± 2.1 kcal/mol, reaction energy -10.6 ± 0.6 kcal/mol


C=N/N=C/[C:1]#C[O:2][C:3](N)(N)[OH:4]>>C=N/N=C/[CH:1]=C=[O:2].N[C:3](N)=[O:4]
broken O2–C3, O4–H5; formed C1–H5
barrier 5.2 ± 0.8 kcal/mol, reaction energy -40.7 ± 0.8 kcal/mol

C=N/N=C/C#CO[C:1](N)([NH2:2])[OH:3]>>C=N/N=C/C#CO[C:1](N)=[O:3].[NH3:2]
broken C1–N2, O3–H4; formed N2–H4
barrier 37.7 ± 0.8 kcal/mol, reaction energy -2.5 ± 0.8 kcal/mol


ON[C@H]1CC[C@H]2[C@H:2]([NH2:1])[N:3]21>>ON[C@H]1CC[C@@H]([CH:2]=[NH:1])[NH:3]1
broken N1–H4, C2–N3; formed N3–H4
barrier 48.5 ± 2.1 kcal/mol, reaction energy -11.2 ± 0.6 kcal/mol

N[C@H]1[C@@H]2C[CH2:1][C@H:2]([NH:3]O)N12>>N[C@H]1[C@@H]2C[CH:1]=[CH:2]N12.O[NH2:3]
broken C1–H4, C2–N3; formed N3–H4
barrier 77.2 ± 0.6 kcal/mol, reaction energy 22.4 ± 0.6 kcal/mol

N[C@H]1[C@@H]2CC[C@H:1]([NH:2]O)[N:3]12>>N[C@H]1[C@H](CC/[CH:1]=[N:2]/O)[NH:3]1
broken C1–N3, N2–H4; formed N3–H4
barrier 86.2 ± 0.6 kcal/mol, reaction energy 1.8 ± 0.6 kcal/mol


CC1(C)SCC([CH:1](C)[Cl:2])=C1[OH:3]>>CC1(C)SC/C(=[CH:1]/C)C1=[O:3].[ClH:2]
broken C1–Cl2, O3–H4; formed Cl2–H4
barrier 22.6 ± 0.8 kcal/mol, reaction energy 8.8 ± 0.8 kcal/mol

CC(Cl)[C:1]1=C([OH:2])C(C)(C)SC1>>C[C@@H](Cl)[C@H:1]1CSC(C)(C)C1=[O:2]
broken O2–H3; formed C1–H3
barrier 63.5 ± 0.8 kcal/mol, reaction energy -8.8 ± 0.8 kcal/mol

CC(Cl)C1=[C:1](O)[C:2](C)([CH3:3])[S:4][CH2:5]1>>C[C@@H](Cl)C([C@@:1](O)([C:2](C)=[S:4])[CH3:3])=[CH2:5]
broken C2–C3, S4–C5; formed C1–C3
barrier 70.0 ± 0.8 kcal/mol, reaction energy 18.1 ± 0.8 kcal/mol

CC(Cl)C1=C(O)[C:1](C)([CH3:2])S[CH2:3]1>>CC(Cl)c1c(O)[c:1](C)s[cH:3]1.[CH4:2]
broken C1–C2, C3–H4; formed C2–H4
barrier 78.1 ± 0.8 kcal/mol, reaction energy 2.8 ± 0.8 kcal/mol

CC(Cl)C1=[C:1]([OH:2])[C:3](C)(C)SC1>>CC(Cl)C(CS[CH:3](C)C)=[C:1]=[O:2]
broken C1–C3, O2–H4; formed C3–H4
barrier 88.9 ± 0.8 kcal/mol, reaction energy 15.9 ± 0.8 kcal/mol